Calculated relative energies of isomers, kJ/mol (gas phase, electronic energies; best shapes found; ±2 kJ/mol)

C=C(C)/C(N)=C\[SiH3]  0
CC1=C(N)C([SiH3])C1  34
CC(=C=N)CC[SiH3]  46

---

C=C[C@@H](C)[C@@](C)(C=O)C(=O)F  0
C=C(C(=O)F)C(O)/C(C)=C/C  18
C=C1[C@@H](C)[C@](C)(C(=O)F)[C@H]1O  27
C=C(C=O)C(C)/C(C)=C(/O)F  75

---

CC(=S)[C@@H]1C[C@@H]1N  0
C=C/C=C(\C)SN  5
C[C@@]1(SN)[C@@H]2C[C@@H]21  121

---

B/C(=C\O)C(C)=O  0
BC(=C=O)C(C)O  4
B[C@@H]1C(=O)O[C@H]1C  10
B[C@@H]1C(=O)O[C@@H]1C  11
BC1=C(O)OC1C  63

---

C=C=NC(=N)N  0
CC1=NNC1=N  93
C=C1NN=C1N  116
C=C=C(N)N=N  163
C=C1N2NC12N  265

---

CCP(C)C(=O)O  0
CPCCC(=O)O  6
CP1CCC1(O)O  96